Calculated reaction energies (gas phase, electronic energies; reactants and products apart; closed-shell steps only; ±0.7 kcal/mol)

reaction, reaction energy (kcal/mol)
C/C(=C\O)C(S)=C=CN>>C/C(=C\O)C(=S)/C=C/N  -25.3
C/C(=C\O)C(S)=C=CN>>C/C(CO)=C1/S/C1=C/N  2.8
C/C(=C\O)C(S)=C=CN>>C[C@H]1C(=S)/C(=C\N)[C@H]1O  -23.4
C#CC(N)SN.N=C/C(O)=C\F>>N=CC(=O)[C@H](F)/C=C/[C@H](N)SN  -49.2
C#CC(N)SN.N=C/C(O)=C\F>>NS[C@H](N)C1=CNC=C(O)[C@H]1F  -69.9
O=C1[C@H]2CNN(C2)[C@@H]1CBr>>NCC1CN=C(CBr)C1=O  -25.3
O=C1[C@H]2CNN(C2)[C@@H]1CBr>>Br.C=C1C(=O)C2CNN1C2  20.1
O=C1[C@H]2CNN(C2)[C@@H]1CBr>>O=CC(CBr)N1CC=CN1  15.7
O=C1[C@H]2CNN(C2)[C@@H]1CBr>>O=C(/C=C/Br)C1CNNC1  7.7
O=C1[C@H]2CNN(C2)[C@@H]1CBr>>O=C1[C@@H]2[CH-]N([NH2+]C2)[C@@H]1CBr  64.8
O=C1[C@H]2CNN(C2)[C@@H]1CBr>>OC1=C(CBr)N2CC1CN2  14.4
O=C1[C@H]2CNN(C2)[C@@H]1CBr>>OC1=C2CNN(C2)C1CBr  60.2
O=C1[C@H]2CNN(C2)[C@@H]1CBr>>O=C=C(CBr)N1CCCN1  20.5
C=C(CF)C(N)OC>>C/C(=C/N)CF.C=O  9.7
C=C(CF)C(N)OC>>C=C(C=N)CF.CO  12.6
C=C(CF)C(N)OC>>COC/C(=C\N)CF  -1.7
C=C(CF)C(N)OC>>C=C1CCOC1N.F  -8.5
C=C(CF)C(N)OC>>C=C(CF)C(=N)OC.[H][H]  18.9